Computed reactions and their energies (gas phase, no zero-point energy; reactants and products apart; machine-learned potential, ±3 kJ/mol)

**CCC(F)CN.O=c1[nH][nH]nc1Cl**
* CCC(F)CNc1n[nH][nH]c1=O.Cl, energy change -64 kJ/mol


**CC1CC=C(Cl)C(N)=N1**
* C=C/C(Cl)=C(N)\N=C\C, energy change 95 kJ/mol
* CC1CC=C(Cl)C(=N)N1, energy change -3 kJ/mol
* CC1=NC(N)=C(Cl)CC1, energy change -1 kJ/mol
* C=C/C(Cl)=C(N)\N=C/C, energy change 96 kJ/mol
* CC1CC=NC(N)=C1Cl, energy change 17 kJ/mol
* C[C@H]1[C@H]2CC(Cl)=C(N)N12, energy change 103 kJ/mol
* CC1=N[C@]2(N)[C@@H](Cl)[C@@H]2C1, energy change 77 kJ/mol
* CC(C/C=C/Cl)N=C=N, energy change 94 kJ/mol


**CC(N)C1=CNO1**
* CC(N)C(=O)C=N, energy change -249 kJ/mol
* C[C@H](N)[C@@H]1[C]NO1, energy change 111 kJ/mol
* C[C@H](N)[C@H]1[C]NO1, energy change 115 kJ/mol


**C#CBC=C.CC/N=C(/N)S**
* C=CB/C=C/C(N)(S)/N=C/C, energy change -90 kJ/mol
* C#CBCCC(N)(S)/N=C\C, energy change -30 kJ/mol